Calculated reaction energies (electronic energies, gas phase; relative to separate molecules; products apart, ions in contact; machine-learned potential)

reactant: CC(=O)[N:3](/C=[C:4](/C)Br)[O:2][CH3:1]
product: CC(=O)/[N:3]=C/[CH:4](C)Br.[CH2:1]=[O:2]
bonds: broken C1–H5, O2–N3; formed C4–H5
reaction energy: -91 ± 3 kJ/mol

reactant: CC([N:3](/C=C(/C)Br)[O:2][CH3:1])=[O:4]
product: C/C(Br)=C/[N:3]=C(/C)[OH:4].[CH2:1]=[O:2]
bonds: broken C1–H5, O2–N3; formed O4–H5
reaction energy: -70 ± 3 kJ/mol

reactant: CC(=O)[N:2]([O:1]C)/[CH:3]=C(/C)Br
product: CC(=O)[N:2]=[C:3]=C(C)Br.C[OH:1]
bonds: broken O1–N2, C3–H4; formed O1–H4
reaction energy: -13 ± 3 kJ/mol

reactant: O=c1oo[cH:3]c1[SH:4].c1ns[c:2](=[O:1])o1
product: O=C1OO[C@@H:3]([C@:2]2([OH:1])OC=NS2)C1=[S:4]
bonds: broken S4–H5; formed O1–H5, C2–C3
reaction energy: 59 ± 4 kJ/mol

reactant: CC([SiH3])(C#[CH:1])OC[NH2:2]
product: CC1([SiH3])[C-]=[CH:1][NH2+:2]CO1
bonds: formed C1–N2
reaction energy: 143 ± 2 kJ/mol

reactant: C[C:2]([SiH3])(C#[CH:1])[O:3][CH2:4]N
product: C[C:2]([SiH3])=C=[CH2:1].N[CH:4]=[O:3]
bonds: broken C2–O3, C4–H5; formed C1–H5
reaction energy: -79 ± 2 kJ/mol

reactant: C#CC(C)([SiH3])[O:1][CH2:2][NH2:3]
product: C#CC(C)([SiH3])[OH:1].[CH2:2]=[NH:3]
bonds: broken O1–C2, N3–H4; formed O1–H4
reaction energy: 77 ± 2 kJ/mol

reactant: C#C[C:1]([SiH3])([CH3:2])[O:3]CN
product: C#C[C:1]([SiH3])=[CH2:2].NC[OH:3]
bonds: broken C1–O3, C2–H4; formed O3–H4
reaction energy: 43 ± 2 kJ/mol

reactant: C[C:3](OC[NH2:5])([C:2]#[CH:1])[SiH3:4]
product: C[C:3]1=[C:2]([SiH3:4])[CH2:1][NH:5]CO1
bonds: broken C3–Si4, N5–H6; formed C1–N5, C1–H6, C2–Si4
reaction energy: -165 ± 2 kJ/mol

reactant: CP(OCCS)[O:1][N:2]=S
product: CP(OCCS)[O-:1].[S+]#[N:2]
bonds: broken O1–N2
reaction energy: -9 ± 9 kJ/mol

reactant: SCCO[P:2]([CH3:1])[O:3]N=[S:4]
product: N(=[O:3])[SH:4].SCCO[P:2]=[CH2:1]
bonds: broken C1–H5, P2–O3; formed S4–H5
reaction energy: 154 ± 3 kJ/mol